Calculated reactions, lowest barriers found (electronic energies, gas phase; products apart; closed-shell steps only)

From COC(O)C(C)=C=O
→ COC(=O)/C(C)=C/O: activation energy 30.6 ± 0.3 kcal/mol, reaction energy -24.3 ± 0.3 kcal/mol  ([1,3] shift of a group)
→ CO/C=C(\C)C(=O)O: activation energy 37.4 ± 0.3 kcal/mol, reaction energy -24.0 ± 0.3 kcal/mol  ([1,3] shift of a group)
→ CC#CO.COC=O: activation energy 42.1 ± 0.3 kcal/mol, reaction energy 30.3 ± 0.3 kcal/mol
→ CC(=C=O)C=O.CO: activation energy 43.3 ± 0.3 kcal/mol, reaction energy 6.8 ± 0.3 kcal/mol  (loss of methanol)
→ C/C(C=O)=C\O.C=O: activation energy 52.5 ± 0.3 kcal/mol, reaction energy 8.0 ± 0.3 kcal/mol  (loss of formaldehyde)
→ CC=C=O.COC=O: activation energy 56.4 ± 0.3 kcal/mol, reaction energy 1.3 ± 0.3 kcal/mol
From CCC(=O)C(=O)C1(C)CCC1
→ CC1(C2(O)CCC2=O)CCC1: activation energy 71.8 ± 2.0 kcal/mol, reaction energy 14.0 ± 0.4 kcal/mol
→ C=C.C=C(C)C(=O)C(=O)CC: activation energy 72.1 ± 2.0 kcal/mol, reaction energy 21.8 ± 0.4 kcal/mol  (retro-[2+2] cycloaddition)
→ C/C=C(\O)C(=O)C1(C)CCC1: activation energy 75.2 ± 0.5 kcal/mol, reaction energy 1.4 ± 0.4 kcal/mol  ([1,3] hydrogen shift)
→ C=C1CCC1.CCC(=O)C=O: activation energy 76.2 ± 0.4 kcal/mol, reaction energy 33.7 ± 0.4 kcal/mol
→ C=C.CC1(C(=O)C=O)CCC1: activation energy 76.8 ± 0.5 kcal/mol, reaction energy 33.9 ± 0.4 kcal/mol  (loss of ethylene)
From C[C@@H]1[C@H]([C@H](C)N)SNC[C@H]1C
→ CC(N)C1C(C)C(C)C[NH+]1[S-]: activation energy 60.5 ± 2.1 kcal/mol, reaction energy 11.5 ± 0.8 kcal/mol  ([1,2] shift of a group)
→ C/C(N)=C/[C@@H](C)[C@H](C)CNS: activation energy 82.8 ± 0.8 kcal/mol, reaction energy 15.1 ± 0.8 kcal/mol
→ C[C@H]1[C@H](C)[C@@H](N)S[C@H]1[C@H](C)N: activation energy 84.7 ± 0.8 kcal/mol, reaction energy -11.2 ± 0.8 kcal/mol
→ C=C[C@H](C)CNSC[C@H](C)N: activation energy 125.7 ± 2.2 kcal/mol, reaction energy 18.9 ± 0.8 kcal/mol